Partners for CC(=O)OCCCO: lowest calculated barriers found (electronic energies, gas phase; reactants and products apart; closed-shell steps only; machine-learned potential)

| partner | products | barrier (kcal/mol) | reaction energy (kcal/mol) |
|---|---|---|---|
| dimethylborane | CB(C)OCCCO.CC=O | 19.3 ± 0.8 | -24.0 ± 0.8 |
| phosphaethene | CPOCCCOC(C)=O | 25.5 ± 0.7 | -36.0 ± 0.7 |
| hydrogen fluoride | CC(O)(F)OCCCO | 31.3 ± 0.6 | +1.8 ± 0.6 |
| silane | CC(O[SiH3])OCCCO | 40.6 ± 0.7 | -22.3 ± 0.6 |
| hydrazine | CC(O)(NN)OCCCO | 42.0 ± 0.7 | +0.9 ± 0.7 |
| water | CC(O)(O)OCCCO | 44.3 ± 0.4 | +5.2 ± 0.4 |
| 2-methoxybutadiene | COC1=CCC(C)(OCCCO)OC1 | 46.3 ± 0.6 | -6.0 ± 0.6 |